Computed reactant, transition state and product (electronic energies, gas phase; ±0.6 kcal/mol)

CCNC1(CC#N)CO1 → CCNC(C=O)CC#N

Start (Å)
C -1.34 -0.99 -2.15
C -1.14 -0.40 -0.77
N 0.26 -0.03 -0.59
C 0.57 0.66 0.60
C 0.29 -0.10 1.87
C 1.00 -1.38 1.92
N 1.56 -2.39 1.98
C 1.58 1.71 0.60
O 0.18 2.05 0.72
H -0.69 -1.84 -2.30
H -2.37 -1.31 -2.28
H -1.12 -0.25 -2.92
H -1.39 -1.15 -0.02
H -1.81 0.45 -0.62
H 0.59 0.50 -1.39
H 0.58 0.51 2.72
H -0.78 -0.30 1.96
H 2.17 1.88 1.49
H 2.04 2.00 -0.34

Saddle point (Å), 34.3 kcal/mol above the start
C -0.62 -1.43 -2.25
C -0.64 -1.04 -0.79
N 0.04 0.25 -0.62
C 0.30 0.87 0.51
C -0.38 0.55 1.80
C -0.22 -0.83 2.24
N -0.06 -1.93 2.56
C 1.33 1.93 0.61
O 1.29 2.83 1.52
H 0.41 -1.56 -2.60
H -1.14 -2.37 -2.39
H -1.10 -0.67 -2.86
H -0.13 -1.79 -0.18
H -1.66 -0.95 -0.42
H 0.47 0.64 -1.44
H 0.04 1.25 2.53
H -1.45 0.77 1.71
H 1.97 0.94 0.92
H 1.76 2.16 -0.39

Product (Å), -14.4 kcal/mol from the start
C -0.58 -1.38 -2.24
C -0.28 -1.08 -0.79
N 0.09 0.33 -0.64
C 0.63 0.68 0.66
C -0.44 0.65 1.76
C -0.64 -0.68 2.32
N -0.78 -1.75 2.75
C 1.21 2.08 0.55
O 1.22 2.89 1.44
H 0.30 -1.22 -2.86
H -0.89 -2.41 -2.36
H -1.38 -0.73 -2.61
H 0.50 -1.74 -0.42
H -1.17 -1.26 -0.18
H 0.79 0.55 -1.35
H -0.12 1.32 2.56
H -1.38 1.02 1.36
H 1.46 0.03 0.97
H 1.65 2.32 -0.43

Changing bonds at start, saddle and product (Å; atoms numbered as listed): C4-O9 1.45, 2.41, 2.41; C8-H18 1.08, 1.22, 2.11; C4-H18 2.21, 1.72, 1.10